Calculated relative energies of isomers, eV (electronic energies, gas phase; best shapes found; machine-learned potential)

Cc1coc2ccccc12 < C=C=COc1ccccc1 < C#CCC1C=CC=CC1=O < C1=C[C@H]2C3=COC2=C[C@H]1C3
0.00, 2.18 ± 0.02, 2.44 ± 0.02, 4.83 ± 0.02

C=C(C)/C=C/C=C(F)F < CC1=C/C(=C/C(F)F)C1 < C=C(C)C=C=CC(F)F < CC(C)=CC#CC(F)F
0.00, 0.28 ± 0.03, 0.49 ± 0.03, 0.59 ± 0.03

NCC1=CC=CC1 < C/C=C\C#CCN < C=CC=C=CCN < [C-]1=CC[NH2+]CC=C1
0.00, 1.24 ± 0.02, 1.34 ± 0.02, 3.49 ± 0.02

C/C=C1/C=CCCC1=C(C)C < C=CC1=C(C(C)C)CCC=C1 < CC1C2=C(CCC=C2)C1(C)C
0.00, 0.14 ± 0.02, 0.52 ± 0.02

C[C@H]1CO[C@H](S)C1 < CC(/C=C/S)CO < CC(CO)CC=S < C[C@H]1CO[C@@H]1CS
0.00, 0.44 ± 0.02, 0.49 ± 0.02, 0.78 ± 0.02

C=C([SiH3])C(=C)Br < C=C1CC1([SiH3])Br < [SiH3][C@@]12C[C@@]1(Br)C2 < CC1(Br)CC1=[SiH2]
0.00, 0.81 ± 0.02, 1.01 ± 0.02, 1.34 ± 0.02

CN[Si](=N)OCN ≈ NCO[Si]1(N)CN1 < N=C[SiH](N)OCN
0.00, 0.00, 0.06 ± 0.02

C=CC(Br)=C=C=O < C=C(Br)C=C=C=O < O=C=C=C1CC1Br < O=C=C(Br)C1=CC1 < O=C1C#CC(Br)C1 < OC#CC1=CC1Br < Br/C=C1\C#COC1
0.00, 0.14 ± 0.02, 1.05 ± 0.02, 1.11 ± 0.02, 1.86 ± 0.02, 2.02 ± 0.02, 3.73 ± 0.09

N=C1CC(N)CO1 < N#CCC(N)CO < N=C1CC(CO)N1 < N=C=CC(N)CO
0.00, 0.09 ± 0.02, 0.79 ± 0.02, 1.24 ± 0.02

C/C(C=S)=C\F < CSC=C=CF < C#CC(F)SC < CSC1C=C1F
0.00, 1.00 ± 0.02, 1.12 ± 0.02, 2.05 ± 0.02